Calculated barriers (gas phase, electronic energies; closed-shell steps only)

reaction, barrier (eV)
COC/C=N/CS >> COC/C=[NH+]/C[S-]  1.47 ± 0.02
COC/C=N/CS >> C=NC(S)COC  2.51 ± 0.09
COC/C=N/CS >> C=N/C=C/OC.S  2.77 ± 0.02
COC/C=N/CS >> C=N/C=C\OC.S  2.87 ± 0.02
COC/C=N/CS >> COCCN1CS1  2.90 ± 0.09
COC/C=N/CS >> CO/C=C/NCS  2.93 ± 0.02
C/N=C/CC(=O)O >> C=CNC.O=C=O  0.86 ± 0.02
C/N=C/CC(=O)O >> CN/C=C\C(=O)O  2.48 ± 0.02
C/N=C/CC(=O)O >> CN/C=C/C(=O)O  2.56 ± 0.02
C/N=C/CC(=O)O >> C/N=C/C=C(O)O  3.08 ± 0.02
C/N=C/CC(=O)O >> C=NC1CC1(O)O  3.21 ± 0.02
C/N=C/CC(=O)O >> C/N=C/C=C=O.O  3.30 ± 0.02
C/N=C/CC(=O)O >> C/C=N/C.O=C=O  3.34 ± 0.02
CC(=O)CC/N=C/NC(C)=O >> C=C([O-])/[NH+]=C\NCCC(C)=O  1.62 ± 0.03
CC(=O)CC/N=C/NC(C)=O >> CC(=O)CC/N=C/N=C(\C)O  1.83 ± 0.03
CC(=O)CC/N=C/NC(C)=O >> CC(=O)CCN/C=N/C(C)=O  1.90 ± 0.03
CC(=O)CC/N=C/NC(C)=O >> C=C(O)CC/N=C/NC(C)=O  3.21 ± 0.03
CC(=O)CC/N=C/NC(C)=O >> CC(=O)N/C=N/C/C=C(/C)O  3.41 ± 0.03
CC(=O)CC/N=C/NC(C)=O >> C.CC(=O)CC/N=C/N=C=O  3.77 ± 0.03
C=NCC(=O)O >> O=C1CNCO1  1.29 ± 0.02
C=NCC(=O)O >> C=NC.O=C=O  2.32 ± 0.02
C=NCC(=O)O >> C#N.C=C(O)O  2.64 ± 0.02
C=NCC(=O)O >> C=NC=C(O)O  3.07 ± 0.02
NC/N=C/B(O)O >> N/C=N/CB(O)O  3.09 ± 0.02
CO/C=N\C[SiH3] >> C=NC[SiH2]OC  2.67 ± 0.02
CO/C=N\C[SiH3] >> C#[N+][CH2-].CO[SiH3]  2.69 ± 0.02
CO/C=N\C[SiH3] >> C.O=C/N=C/[SiH3]  3.12 ± 0.02